Calculated reactions, lowest barriers found (gas phase, no zero-point energy; reactants and products apart; closed-shell steps only)

**CSSC(C)O.O=c1occ(F)o1**

| product | barrier (kcal/mol) | reaction energy (kcal/mol) | kind |
|---|---|---|---|
| CSSC(C)OC(=O)OCC(=O)F | 31.2 ± 0.9 | -39.0 ± 0.9 |  |
| CSS[C@@H](C)O[C@@]1(O)OC=C(F)O1 | 40.9 ± 0.9 | 2.5 ± 0.9 | addition |

**CC1=C(C)[C@@](C)(S)O[Si@@H](C)C1**

| product | barrier (kcal/mol) | reaction energy (kcal/mol) | kind |
|---|---|---|---|
| CC(=S)/C(C)=C(/C)C[SiH](C)O | 39.6 ± 0.8 | 5.5 ± 0.8 |  |
| CC1=C(C)[C-](C)[SH+]O[SiH](C)C1 | 59.2 ± 0.8 | 43.2 ± 0.8 | [1,2] shift of a group |
| CC1=C(C)[C@@](C)(S)[OH+][Si@@H](C)[CH-]1 | 72.8 ± 0.8 | 67.4 ± 0.8 | hydrogen shift |

**C/N=C/C(O)/C(C)=C\CO**

| product | barrier (kcal/mol) | reaction energy (kcal/mol) | kind |
|---|---|---|---|
| CN/C=C(O)\C(C)=C/CO | 70.5 ± 0.7 | 4.8 ± 0.7 | [1,3] hydrogen shift |
| C/N=C/[C@@H](O)[C@H](C)[C@@H]1CO1 | 79.4 ± 0.7 | 10.2 ± 0.7 |  |
| C=CC(=C)C(O)/C=N/C.O | 86.5 ± 0.7 | 11.1 ± 0.7 | loss of water |

**C=C(COC=O)C(C)C**

| product | barrier (kcal/mol) | reaction energy (kcal/mol) | kind |
|---|---|---|---|
| C=C(C)C(C)C.O=C=O | 52.4 ± 0.4 | -20.7 ± 0.4 | loss of carbon dioxide |
| CC(C)=C1COC(O)C1 | 59.5 ± 0.4 | 1.0 ± 0.4 |  |
| C/C(=C\OC=O)C(C)C | 65.8 ± 0.4 | -2.4 ± 0.4 |  |
| CC(C)C(C=O)CC=O | 69.6 ± 0.4 | -0.1 ± 0.4 |  |
| C=C(C=O)C(C)C.C=O | 84.2 ± 0.6 | 27.0 ± 0.4 | loss of formaldehyde |
| C=C1COC(O)C1(C)C | 86.3 ± 0.4 | 2.5 ± 0.4 |  |
| C=C(CO)C(C)(C)C=O | 92.2 ± 0.4 | 10.9 ± 0.4 |  |